Isomers, calculated energies in kcal/mol (electronic energies, gas phase; best shapes found; ±0.6 kcal/mol)

isomer,energy
N=C=CCC#CN=C=O,0
N=C1CC=C=C=NC1=O,15
N=C1C(=O)N=C=C2CC12,22

isomer,energy
C/C=C/C=C=S,0
C/C=C/C#CS,14
C=CC=C=CS,15
SC#CC1CC1,23

isomer,energy
COC(=O)[C@H](C)[C@@H]([O-])F,0
CO/C([O-])=C/C(F)OC,20
[CH2-]OC(F)CC(=O)OC,61

isomer,energy
C=CCCC(=N)F,0
CCC1CN=C1F,12
F[C@]12CC[C@H]1CN2,23

isomer,energy
C[C@H]1O[C@@]2(C)N[C@]1(O)[C@H]1NP12,0
C=C[C@]1(O)N[C@](C)(O)P2N[C@@H]21,0
C=CC(=O)[C@H]1NP1[C@](C)(N)O,1
C[C@H]1N2[C@H]3P2[C@@](C)(O)N[C@@]13O,14